Calculated reaction energies (gas phase, electronic energies; relative to separate molecules; closed-shell steps only; ±0.6 kcal/mol)

{
  "reactant": "C#CSC.c1cc[nH]c1",
  "reactions_kcal_mol": [
    {
      "product": "CSC1=C[C@H]2C=C[C@@H]1N2",
      "reaction_energy": -9,
      "type": "[4+2] cycloaddition"
    },
    {
      "product": "C=C(SC)C1C=CN=C1",
      "reaction_energy": -22,
      "type": "addition"
    },
    {
      "product": "C=[C-][S+](C)C1C=CC=N1",
      "reaction_energy": 38,
      "type": "addition"
    }
  ]
}

* * *

{
  "reactant": "CO/C=N/OC1=CCC1",
  "reactions_kcal_mol": [
    {
      "product": "CO/C=N/C1CCC1=O",
      "reaction_energy": -50,
      "type": "[1,3] shift of a group"
    },
    {
      "product": "C=CC(=C)O/N=C/OC",
      "reaction_energy": -9,
      "type": "ring opening"
    },
    {
      "product": "COCN1OC12C=CC2",
      "reaction_energy": 20
    }
  ]
}

* * *

{
  "reactant": "N=NC1CO1.N[C@H]1C[C@@H]1S",
  "reactions_kcal_mol": [
    {
      "product": "N=C[C@@H](S)CNN[C@H]1CO1",
      "reaction_energy": -25
    }
  ]
}

* * *

{
  "reactant": "C[C@H]1C[C@](C)(NN)CS1",
  "reactions_kcal_mol": [
    {
      "product": "C=CCC(C)(CS)NN",
      "reaction_energy": 22
    },
    {
      "product": "C/C(CSC(C)C)=N\\N",
      "reaction_energy": 4
    }
  ]
}

* * *

{
  "reactant": "C[C@H]1CN2O[C@@H]1OCS2",
  "reactions_kcal_mol": [
    {
      "product": "C[C@H]1C=NSCO[C@H]1O",
      "reaction_energy": -32
    }
  ]
}

* * *

{
  "reactant": "ClCc1cccc(C2CCC2)c1",
  "reactions_kcal_mol": [
    {
      "product": "C=CC(C)c1cccc(CCl)c1",
      "reaction_energy": -4
    },
    {
      "product": "C=C(CC)c1cccc(CCl)c1",
      "reaction_energy": -7
    }
  ]
}